Isomers by computed energy, kcal/mol (gas phase, electronic energies; best shapes found; ±0.5 kcal/mol)

isomer,energy
C=C(CCl)N=N,0.0
ClCC1=NNC1,6.3
Cl/C=C1\CNN1,15.6

isomer,energy
CC(=O)C(C)CCl,0.0
CCC(Cl)C(C)=O,0.8
C/C(O)=C(\C)CCl,10.0
C=C(O)C(C)CCl,11.3